Calculated relative energies of isomers, eV (gas phase, no zero-point energy; best shapes found; from a machine-learned potential, ±0.02 eV)

| isomer | energy |
|---|---|
| CC1=CCNC(=O)O1 | 0.00 |
| CC1=CCN=C(O)O1 | 0.56 |
| C=C=CCN=C(O)O | 1.84 |

| isomer | energy |
|---|---|
| CCC(C)(C=O)CC | 0.00 |
| CCC(C)CCC=O | 0.07 |
| C=C(O)C(C)(C)CC | 0.20 |
| C=C(CC)C(O)CC | 0.41 |
| CC[C@@]1(C)CC[C@H]1O | 0.55 |

| isomer | energy |
|---|---|
| C=C(NC)C(=N)Br | 0.00 |
| C/N=C(/C)C(=N)Br | 0.07 |
| C=N/C(C)=C(\N)Br | 0.16 |
| CC1=NCC1(N)Br | 0.37 |
| C=[NH+][C-](C)C(=N)Br | 0.70 |

| isomer | energy |
|---|---|
| CCC(S)N(C)C(C)=O | 0.00 |
| CCC(=S)C(C)(O)NC | 0.75 |
| C=C(O)C(S)(CC)NC | 1.06 |
| CC[C@@]1(S)N(C)[C@@]1(C)O | 1.37 |

| isomer | energy |
|---|---|
| CB1OCSP1 | 0.00 |
| CB1OC(S)P1 | 1.08 |
| CB(P)OC=S | 1.12 |
| PB1CC(S)O1 | 1.38 |

| isomer | energy |
|---|---|
| C=NC[SiH2]C(=C)C | 0.00 |
| CC12CN(C[SiH2]1)C2 | 0.29 |
| CC1=CN(C[SiH3])C1 | 0.93 |